Calculated reactions (gas phase, no zero-point energy; relative to separate molecules; closed-shell steps only)

Start: C/C=C(\C(C)=O)N(C)OC

| product | barrier (kcal/mol) | kind |
|---|---|---|
| C=C/C(=C(/C)O)N(C)OC | 35.3 ± 0.7 | [1,5] hydrogen shift |
| C/N=C(/C(C)=O)C(C)OC | 41.9 ± 0.7 | [1,3] shift of a group |
| CC=C=NC.COC(C)=O | 54.9 ± 0.8 |  |
| C=N/C(=C/C)C(C)=O.CO | 56.4 ± 0.7 | loss of methanol |

Start: [NH2+]=C([O-])c1ccc(-c2cccs2)cc1

| product | barrier (kcal/mol) | kind |
|---|---|---|
| N=C(O)c1ccc(-c2cccs2)cc1 | 44.9 ± 1.0 | [1,3] hydrogen shift |
| N=C=O.c1ccc(-c2cccs2)cc1 | 79.9 ± 1.0 | loss of isocyanic acid |

Start: C[C@@]12C=C(C(=O)F)[C@@H]1C2

| product | barrier (kcal/mol) | kind |
|---|---|---|
| CC1=CC(C(=O)F)=CC1 | 26.4 ± 2.1 | ring opening |
| C=C1C=C(C(=O)F)C1C | 62.9 ± 2.1 |  |
| CC1=C[C@H]2[C@H](C(=O)F)[C@@H]12 | 70.4 ± 0.7 |  |
| CC1=CC=C(C(=O)F)C1 | 70.6 ± 0.7 |  |

Start: C1=NSCN1.C[C@@]12C=C[C@@H]1O2

| product | barrier (kcal/mol) | kind |
|---|---|---|
| C[C@]12O[C@H]1C[C@H]2N1C=NCS1 | 33.9 ± 0.8 | addition |

Start: CSC1=C(C(=O)CO)S1

| product | barrier (kcal/mol) | kind |
|---|---|---|
| CSC(=S)C(=C=O)CO | 26.9 ± 0.7 |  |
| CSC(=C=S)C(=O)CO | 29.7 ± 0.8 |  |
| C=[S+][C-]1S/C1=C(/O)CO | 42.8 ± 0.7 | [1,6] hydrogen shift |
| C=O.CSC1SC1=C=O | 49.0 ± 0.8 | loss of formaldehyde |
| CSC1=CC(=O)COS1 | 49.1 ± 2.2 |  |

Start: C=C(N)N.CN(C)CS

| product | barrier (kcal/mol) | kind |
|---|---|---|
| CC(N)=[NH2+].CN(C)C[S-] | 12.8 ± 0.6 | hydrogen transfer between molecules |
| CC(=N)N.CN(C)CS | 17.5 ± 0.6 |  |
| CN(C)CSCC(N)N | 68.5 ± 2.1 | addition |
| CN(C)C(N)(N)CCS | 80.7 ± 0.7 |  |

Start: OCC1=COCS1

| product | barrier (kcal/mol) | kind |
|---|---|---|
| OCC(=S)C1CO1 | 65.2 ± 0.5 | [1,3] shift of a group |
| O=CC1COCS1 | 68.8 ± 0.5 |  |
| OCC1=[S+][CH-]OC1 | 68.8 ± 0.5 | hydrogen shift |
| C1OCC2(CO2)S1 | 70.1 ± 0.5 |  |
| C1=CSCO1.C=O | 77.2 ± 0.5 | loss of formaldehyde |

Start: CC1(C)C(=N)C=C1F

| product | barrier (kcal/mol) | kind |
|---|---|---|
| CC(C)=C(F)C=C=N | 36.4 ± 0.6 | ring opening |
| C=C(F)C(C)(C)C#N | 83.8 ± 0.6 |  |
| CNC1=C(C)C(F)=C1 | 94.1 ± 2.1 | [1,3] shift of a group |

Start: COC1C=CC(O)=C(O)O1

| product | barrier (kcal/mol) | kind |
|---|---|---|
| CO/C=C\C=C(\O)C(=O)O | 19.7 ± 0.4 | ring opening |
| COC1=CC=C(O)C(O)O1 | 46.0 ± 0.4 | [1,5] hydrogen shift |
| CO.O=c1occcc1O | 50.1 ± 0.4 | loss of methanol |
| COC(O)/C=C\C(O)=C=O | 50.3 ± 0.4 |  |
| COC1CC=C(O)C(=O)O1 | 67.6 ± 0.5 | [1,5] hydrogen shift |

Start: CC[C@@](N)(OC)[C@H](S)C=O

| product | barrier (kcal/mol) | kind |
|---|---|---|
| CC[C@@](N)(OC)[C@@H]1S[C@@H]1O | 38.8 ± 0.7 |  |
| CCC(N)(OC)O/C=C\S | 45.3 ± 0.7 | [1,3] shift of a group |
| CCC(=N)C(S)C=O.CO | 54.9 ± 0.7 | loss of methanol |
| CCC([NH3+])(OC)/C(S)=C/[O-] | 58.2 ± 0.7 | [1,3] hydrogen shift |
| C=O.CCC(N)(C=S)OC | 69.8 ± 2.2 | loss of formaldehyde |
| CCC(N)(OC)/C(S)=C\O | 70.7 ± 0.7 | [1,3] hydrogen shift |
| C/C=C(/OC)C(S)C=O.N | 79.0 ± 0.7 | loss of ammonia |

Start: C/C=C1/CC[C@@H](S)[C@@H]1Cl

| product | barrier (kcal/mol) | kind |
|---|---|---|
| C=CC1=CC(S)CC1.Cl | 43.0 ± 0.6 | loss of hydrogen chloride |
| C/C=C1\C=C(S)CC1.Cl | 50.4 ± 0.7 | loss of hydrogen chloride |
| CC/C(=C/Cl)CCC=S | 51.1 ± 0.7 |  |
| CC[C@@]12CC[C@@H](S1)[C@@H]2Cl | 57.9 ± 0.6 |  |
| C/C=C1/CC=CC1Cl.S | 67.5 ± 0.7 | loss of hydrogen sulfide |
| CC/C(=C/Cl)C/C=C/S | 79.6 ± 2.1 |  |

Start: SC1(Cl)CO1

| product | barrier (kcal/mol) | kind |
|---|---|---|
| OCC(=S)Cl | 37.6 ± 0.3 |  |
| Cl.S=C1CO1 | 38.9 ± 0.4 | loss of hydrogen chloride |
| O=C(S)CCl | 44.4 ± 0.4 |  |
| O=C(Cl)CS | 47.1 ± 0.4 |  |